[R]CC(=O)Cl with cyclopentadiene (addition): computed barriers against R (gas phase, no zero-point energy; relative to separate molecules; lowest routes found; machine-learned potential, ±0.8 kcal/mol)

R = bromo: C1=CCC=C1.O=C(Cl)CBr → OC(Cl)(CBr)C1C=CC=C1

| R | barrier (kcal/mol) | reaction energy (kcal/mol) |
|---|---|---|
| bromo | 34.4 | -13.3 |
| chloromethyl | 35.7 | -10.3 |
| H | 37.3 | -8.5 |
| ethyl | 39.1 | -6.0 |
| dihydroxyboryl | 40.2 | -5.5 |
| dimethylphosphino | 41.8 | -6.7 |